O=C1C=C(C(F)F)C(=O)N1 with 7 partners: lowest computed barriers found (gas phase, no zero-point energy; relative to separate molecules; ±0.9 kcal/mol)

barrier and reaction energy in kcal/mol
dimethylamine → CN(C)C1(O)C=C(C(F)F)C(=O)N1   29   -4
hydrogen fluoride → O=C1C=C(C(F)F)C(O)(F)N1   32   1
hydrogen bromide → O=C1NC(O)(Br)C=C1C(F)F   16   2
aniline → NC1=C[C@H]2C=C[C@@H]1[C@@]1(C(F)F)C(=O)NC(=O)[C@@H]21   23   -8
ozone → O=C1NC(=O)[C@]2(C(F)F)OOO[C@H]12   4   -51
phosphaethene → C=PC1(C(F)F)CC(=O)NC1=O   22   -32
nitrone → CN1C[C@]2(C(F)F)C(=O)NC(=O)[C@@H]2O1   6   -35